Easiest reactions found, calculated (electronic energies, gas phase; products in contact; closed-shell steps only)

reaction, reaction energy, barrier (kcal/mol)
O=C([O-])CCc1ccc(F)cc1>>[O-]/C(O)=C\Cc1ccc(F)cc1,21.9 ± 0.8,53.7 ± 0.8
O=C([O-])CCc1ccc(F)cc1>>C=C([O-])OC1C=C(F)C=CC1=C,64.4 ± 0.9,70.4 ± 0.8
O=C([O-])CCc1ccc(F)cc1>>O=C=O.[CH2-]Cc1ccc(F)cc1,71.2 ± 2.2,71.5 ± 2.2
O=C([O-])CCc1ccc(F)cc1>>C=C([O-])OCc1ccc(F)cc1,35.9 ± 0.8,96.7 ± 2.2
O=CCCC(=O)[O-]>>O=C(O)C/C=C/[O-],11.4 ± 0.3,15.8 ± 0.3
O=CCCC(=O)[O-]>>O=C(O)C/C=C\[O-],9.9 ± 0.3,15.9 ± 0.3
O=CCCC(=O)[O-]>>[O-]C1=CCC(O)O1,22.7 ± 0.3,38.5 ± 0.4
O=CCCC(=O)[O-]>>O=CC/C=C(\[O-])O,20.2 ± 0.3,52.7 ± 0.3
O=CCCC(=O)[O-]>>O=C([O-])C/C=C/O,13.7 ± 0.3,72.2 ± 0.3
CC(C(=O)[O-])P(C)C>>C/C=C(/[O-])OP(C)C,21.1 ± 0.6,41.4 ± 0.6
CC(C(=O)[O-])P(C)C>>C/C(=C(\[O-])O)P(C)C,17.8 ± 0.6,48.4 ± 0.6
CC(C(=O)[O-])P(C)C>>C/C=C(\[O-])OP(C)C,19.8 ± 0.6,54.0 ± 0.6
CC(C(=O)[O-])P(C)C>>CO/C([O-])=C/P(C)C,28.5 ± 0.6,94.5 ± 0.6
CC(C(=O)[O-])c1ccncc1>>C/C=C(\[O-])Oc1ccncc1,30.3 ± 0.8,58.0 ± 0.8
CC(C(=O)[O-])c1ccncc1>>CO/C([O-])=C/c1ccncc1,18.7 ± 0.8,84.2 ± 0.8
CC(C(=O)[O-])c1ccncc1>>CC(C(=O)O)c1c[c-]ncc1,56.7 ± 0.8,86.0 ± 0.8
CC(C(=O)[O-])C1CC1>>[CH2-][C@H]1COC(=O)[C@@H]1C,37.8 ± 0.3,50.5 ± 0.3
CC(C(=O)[O-])C1CC1>>[CH2-][C@H]1COC(=O)[C@H]1C,39.3 ± 0.3,51.6 ± 0.3
CC(C(=O)[O-])C1CC1>>C/C(=C(\[O-])O)C1CC1,25.0 ± 0.3,53.6 ± 0.3
CC(C(=O)[O-])C1CC1>>O=C=O.[CH2-]C/C=C/C,51.4 ± 2.0,61.9 ± 0.5
CC(C(=O)[O-])C1CC1>>CC1[CH-]CCOC1=O,44.9 ± 0.3,70.6 ± 0.5
CC(C(=O)[O-])C1CC1>>[CH2-]C[C@H]1OC(=O)[C@@H]1C,57.4 ± 0.3,79.0 ± 0.3
CC(C(=O)[O-])C1CC1>>C/C=C(\[O-])O.C1=CC1,75.0 ± 0.3,81.5 ± 0.3
CC(C(=O)[O-])c1ccco1>>C/C(=C(\[O-])O)c1ccco1,12.1 ± 0.4,47.2 ± 0.5
CC(C(=O)[O-])c1ccco1>>CC=C=C/C=C\[O-].O=C=O,37.3 ± 0.4,48.6 ± 0.4
CC(C(=O)[O-])c1ccco1>>C[C@H]1C(=O)O[C@H]2[CH-]C=C1O2,58.6 ± 0.4,60.9 ± 0.4
CC(C(=O)[O-])c1ccco1>>CC(C(=O)O)c1c[c-]co1,45.1 ± 0.4,82.2 ± 0.4
CC(C(=O)[O-])c1ccco1>>[CH-]=COC1=COC(=O)C1C,75.0 ± 0.4,89.0 ± 0.5